Isomers by computed energy, kJ/mol (gas phase, electronic energies; best shapes found)

N=CC1=COCC1=N < N=C(C=O)C1=CNC1 < N=C1COC2NC=C12 < N=C1CO[C@@H]2N3C[C@@]123
0, 96 ± 2, 165 ± 2, 182 ± 2

O=CC(F)OC1CCC1 < O=CCCCO/C=C/F < O/C=C(/F)OC1CCC1
0, 14 ± 3, 42 ± 3

CC1(C)CCC(Cl)N1S < C=C(C)CCC(Cl)NS < CC1(C)CCC(Cl)[NH+]1[S-] < CCC(Cl)[N+]([S-])=C(C)C
0, 75 ± 3, 79 ± 3, 80 ± 3

CC(=O)Cc1cccc(CC(F)(F)F)c1 < C/C(O)=C\c1cccc(CC(F)(F)F)c1 < C[C@@H]1C=C2C=CC=C(CC(F)(F)F)[C@@H]2O1
0, 36 ± 4, 144 ± 4

CCC(NO)C(=O)Br < CC/C(NO)=C(\O)Br < CCC([NH2+][O-])C(=O)Br
0, 84 ± 2, 100 ± 2

CC(=O)CCNO < C=C(O)CCNO < CC(=O)CC[NH2+][O-]
0, 54 ± 2, 70 ± 2